Computed reactions, easiest found (gas phase, electronic energies; reactants and products apart; closed-shell steps only; machine-learned potential)

Reactions of C#Cc1ccccc1.CO
  CO/C=C/c1ccccc1   ΔE = -135 ± 2 kJ/mol   Ea = 202 ± 2 kJ/mol  (addition)
  COC=C=C1C=CC=CC1   ΔE = 59 ± 2 kJ/mol   Ea = 270 ± 2 kJ/mol  (addition)
  C#CC1=CC=CC(OC)C1   ΔE = 71 ± 2 kJ/mol   Ea = 288 ± 2 kJ/mol  (addition)
  C#CC1=CC(CO)C=CC1   ΔE = 37 ± 2 kJ/mol   Ea = 308 ± 2 kJ/mol  (addition)

* * *

Reactions of C#CC(=O)OC.NO
  COC(=O)/C=C/ON   ΔE = -167 ± 2 kJ/mol   Ea = 173 ± 2 kJ/mol  (addition)

* * *

Reactions of NC#CC=S.OC1(F)CNN1
  NC(=C=C[S-])[NH+]1CC(O)(F)N1   ΔE = -9 ± 3 kJ/mol   Ea = 33 ± 3 kJ/mol  (addition)
  NC#C[C@@H](S)O[C@@]1(F)CNN1   ΔE = -24 ± 3 kJ/mol   Ea = 154 ± 3 kJ/mol  (addition)

* * *

Reactions of COC(=O)CCC(=O)CC#N
  COC1(O)CC/C(=C\C#N)O1   ΔE = 62 ± 3 kJ/mol   Ea = 190 ± 3 kJ/mol
  COC(=O)CC/C(O)=C\C#N   ΔE = 31 ± 3 kJ/mol   Ea = 268 ± 3 kJ/mol  ([1,3] hydrogen shift)
  COC1=CCC(=O)CC(=N)O1   ΔE = 124 ± 3 kJ/mol   Ea = 320 ± 3 kJ/mol
  CO/C(O)=C\CC(=O)CC#N   ΔE = 121 ± 3 kJ/mol   Ea = 321 ± 3 kJ/mol  ([1,3] hydrogen shift)
  COC(=O)C/C=C(\O)CC#N   ΔE = 31 ± 3 kJ/mol   Ea = 326 ± 3 kJ/mol  ([1,3] hydrogen shift)
  C=C=N.COC(=O)CC=C=O   ΔE = 233 ± 3 kJ/mol   Ea = 332 ± 3 kJ/mol
  COC(=O)CCC(=O)C=C=N   ΔE = 84 ± 3 kJ/mol   Ea = 358 ± 3 kJ/mol

* * *

Reactions of COCC(=O)CCC(=O)C#N
  COCC1(O)CC=C(C#N)O1   ΔE = 1 ± 3 kJ/mol   Ea = 167 ± 3 kJ/mol
  COCC1=CCC(O)(C#N)O1   ΔE = 27 ± 3 kJ/mol   Ea = 211 ± 3 kJ/mol
  CO/C=C(/O)CCC(=O)C#N   ΔE = 47 ± 3 kJ/mol   Ea = 293 ± 3 kJ/mol  ([1,3] hydrogen shift)
  CO/C=C(\O)CCC(=O)C#N   ΔE = 29 ± 3 kJ/mol   Ea = 341 ± 3 kJ/mol  ([1,3] hydrogen shift)
  COCC(=O)CCC#N.[C-]#[O+]   ΔE = -8 ± 3 kJ/mol   Ea = 472 ± 3 kJ/mol  (loss of carbon monoxide)

* * *

Reactions of C#Cc1ccccc1.O
  C=C(O)c1ccccc1   ΔE = -122 ± 2 kJ/mol   Ea = 223 ± 2 kJ/mol  (addition)
  O/C=C/c1ccccc1   ΔE = -114 ± 2 kJ/mol   Ea = 231 ± 2 kJ/mol  (addition)
  OC=C=C1C=CC=CC1   ΔE = 82 ± 2 kJ/mol   Ea = 300 ± 2 kJ/mol  (addition)

* * *

Reactions of Cc1ccc(C(=O)CCC=O)cc1
  CC1=CCC2(C=C1)OC=CCC2=O   ΔE = 141 ± 2 kJ/mol   Ea = 274 ± 3 kJ/mol
  CC1=C[C@@H]2O[C@H]3CCC(=O)C2=C[C@@H]13   ΔE = 238 ± 2 kJ/mol   Ea = 291 ± 2 kJ/mol
  C=C(O)c1ccc(C)cc1.C=C=O   ΔE = 145 ± 2 kJ/mol   Ea = 330 ± 2 kJ/mol  (loss of ketene)

* * *

Reactions of C#CCOC.P
  C=C(P)COC   ΔE = -164 ± 2 kJ/mol   Ea = 210 ± 2 kJ/mol  (addition)

* * *

Reactions of C#CC=O.[N-]=[N+]=N
  O=Cc1cnn[nH]1   ΔE = -295 ± 2 kJ/mol   Ea = 70 ± 2 kJ/mol  ([3+2] cycloaddition)
  O=Cc1c[nH]nn1   ΔE = -296 ± 2 kJ/mol   Ea = 74 ± 2 kJ/mol  ([3+2] cycloaddition)
  C=C(C=O)N=[N+]=[N-]   ΔE = -167 ± 2 kJ/mol   Ea = 101 ± 2 kJ/mol  (addition)
  [N-]=[N+]=N/C=C/C=O   ΔE = -173 ± 2 kJ/mol   Ea = 105 ± 2 kJ/mol  (addition)
  C#CC1N=NNO1   ΔE = 81 ± 2 kJ/mol   Ea = 154 ± 2 kJ/mol  ([3+2] cycloaddition)

* * *

Reactions of C#CCC#N.CNC
  C[NH+](C)/C=[C-]\CC#N   ΔE = 85 ± 2 kJ/mol   Ea = 88 ± 2 kJ/mol  (addition)
  C#CCC(=N)N(C)C   ΔE = -68 ± 2 kJ/mol   Ea = 183 ± 2 kJ/mol  (addition)
  CC#CCC#N.CN   ΔE = -51 ± 2 kJ/mol   Ea = 372 ± 2 kJ/mol

* * *

Reactions of C#CSC.Oc1ccccc1
  C=C(SC)C1C=CC=CC1=O   ΔE = -79 ± 3 kJ/mol   Ea = 130 ± 3 kJ/mol  (addition)
  CSC1=C[C@H]2C=C[C@]1(O)C=C2   ΔE = -26 ± 3 kJ/mol   Ea = 142 ± 3 kJ/mol  ([4+2] cycloaddition)
  CSC1=C[C@]2(O)C=C[C@H]1C=C2   ΔE = -16 ± 3 kJ/mol   Ea = 161 ± 3 kJ/mol  ([4+2] cycloaddition)
  C=C(Oc1ccccc1)SC   ΔE = -126 ± 3 kJ/mol   Ea = 186 ± 3 kJ/mol  (addition)
  CSC#C[C@H]1C=C[C@H](O)C=C1   ΔE = 54 ± 3 kJ/mol   Ea = 238 ± 4 kJ/mol  (addition)
  C#CSCC1(O)C=CCC=C1   ΔE = 51 ± 3 kJ/mol   Ea = 305 ± 3 kJ/mol  (addition)
  C#CS.Cc1cccc(O)c1   ΔE = -7 ± 3 kJ/mol   Ea = 320 ± 9 kJ/mol

* * *

Reactions of C=C(C(C)=O)N(CO)CS
  C=C(C(C)=O)[NH+](CO)C[S-]   ΔE = 89 ± 3 kJ/mol   Ea = 151 ± 3 kJ/mol  ([1,3] hydrogen shift)
  C=O.CC(=O)/C(C)=N\CS   ΔE = 82 ± 3 kJ/mol   Ea = 171 ± 3 kJ/mol  (loss of formaldehyde)
  C=C1N(CS)COC1(C)O   ΔE = -15 ± 3 kJ/mol   Ea = 184 ± 3 kJ/mol
  C=C(NCS)C(C)=O.C=O   ΔE = 60 ± 3 kJ/mol   Ea = 194 ± 3 kJ/mol  (loss of formaldehyde)
  C/C(O)=C1\CSCN1CO   ΔE = -21 ± 3 kJ/mol   Ea = 208 ± 3 kJ/mol